Computed reactions and barriers (electronic energies, gas phase; reactants and products apart; closed-shell steps only; machine-learned potential)

reactant: CC(C)=C1[C@](C)(O)C[O:3][C@@H:1]1[OH:2]
product: CC(C)=C(C(C)(O)C[OH:3])[CH:1]=[O:2]
bonds: broken C1–O3, O2–H4; formed O3–H4
barrier: 47.0 ± 0.4 kcal/mol
reaction energy: 10.2 ± 0.5 kcal/mol

reactant: CC(C)=C1[C@@H](O)O[CH2:1][C@@:2]1(C)[OH:3]
product: CC(C)=C1C(O)O[CH:1]=[C:2]1C.[OH2:3]
bonds: broken C1–H4, C2–O3; formed O3–H4
barrier: 72.6 ± 0.5 kcal/mol
reaction energy: 8.7 ± 0.5 kcal/mol

reactant: CC(C)=[C:1]1[C@@H](O)OC[C@@:2]1(C)[OH:3]
product: CC(C)=[CH:1]C(O)OC[C:2](C)=[O:3]
bonds: broken C1–C2, O3–H4; formed C1–H4
barrier: 79.7 ± 0.4 kcal/mol
reaction energy: 8.3 ± 0.4 kcal/mol

reactant: CC(C)=C1[C@@H](O)OC[C@@:1]1([CH3:2])[OH:3]
product: CC(C)=C1C(O)OC[C:1]1=[O:3].[CH4:2]
bonds: broken C1–C2, O3–H4; formed C2–H4
barrier: 86.7 ± 0.6 kcal/mol
reaction energy: 7.2 ± 0.4 kcal/mol

---

reactant: C#C/[CH:1]=C/[O-:2]
product: [CH-]=C=[C:1]=C[OH:2]
bonds: broken C1–H3; formed O2–H3
barrier: 58.6 ± 0.2 kcal/mol
reaction energy: 35.0 ± 0.2 kcal/mol

reactant: C#C/C=[CH:1]/[O-:2]
product: C#C/C=[C-:1]/[OH:2]
bonds: broken C1–H3; formed O2–H3
barrier: 73.5 ± 0.4 kcal/mol
reaction energy: 42.0 ± 0.2 kcal/mol

---

reactant: CC[C@H](C)[C@H:1]([CH2:2]CN)[N:3]=[NH:4]
product: CCC(C)/[CH:1]=[CH:2]/CN.[H:5][H:6].[N:3]#[N:4]
bonds: broken C1–N3, C2–H5, N4–H6; formed H5–H6
barrier: 41.2 ± 0.7 kcal/mol
reaction energy: -18.9 ± 0.7 kcal/mol

reactant: CC[C@H](C)[C@@H:1](N=[NH:4])[CH2:2][CH2:3]N
product: CCC(C)/[CH:1]=N/[NH2:4].N[CH:3]=[CH2:2]
bonds: broken C1–C2, C3–H5; formed N4–H5
barrier: 51.9 ± 0.7 kcal/mol
reaction energy: 13.1 ± 0.7 kcal/mol

reactant: C[CH2:1][C@H:2](C)[C@H:3](CCN)N=[NH:4]
product: C/[CH:1]=[CH:2]\C.NCC/[CH:3]=N\[NH2:4]
bonds: broken C1–H5, C2–C3; formed N4–H5
barrier: 61.6 ± 0.7 kcal/mol
reaction energy: 18.8 ± 0.7 kcal/mol

reactant: CC[C@H:1](C)[C@H:2](CCN)[N:3]=N
product: CC/[C:1](C)=[CH:2]\CCN.N=[NH:3]
bonds: broken C1–H4, C2–N3; formed N3–H4
barrier: 63.8 ± 0.7 kcal/mol
reaction energy: 22.4 ± 0.7 kcal/mol

reactant: CC[C@H](C)[C@@H](N=N)[CH2:1][CH2:2][NH2:3]
product: CC[C@H](C)[C@@H](N=N)[CH3:1].[CH2:2]=[NH:3]
bonds: broken C1–C2, N3–H4; formed C1–H4
barrier: 110.8 ± 0.7 kcal/mol
reaction energy: 19.9 ± 0.7 kcal/mol

---

reactant: CCC(C(C(C)=O)=[C:2](C)C)=[CH2:1]
product: CCC1=C(C(C)=O)[C:2](C)(C)[CH2:1]1
bonds: formed C1–C2
barrier: 41.5 ± 0.5 kcal/mol
reaction energy: 0.9 ± 0.5 kcal/mol

---

reactant: CCC(C/[CH:1]=[N:2]\C)C[SiH2:3]C
product: CC[C@H]1C[CH2:1][N:2](C)[Si@H:3](C)C1
bonds: broken Si3–H4; formed C1–H4, N2–Si3
barrier: 57.5 ± 0.7 kcal/mol
reaction energy: -36.2 ± 0.7 kcal/mol

reactant: CC[CH:1](C[SiH2]C)[CH2:2]/[CH:3]=N\C
product: CC[C:1](C[SiH2]C)=[CH2:2].CN=[CH2:3]
bonds: broken C1–H4, C2–C3; formed C3–H4
barrier: 75.5 ± 0.7 kcal/mol
reaction energy: 21.0 ± 0.7 kcal/mol

reactant: CC[CH:1](C[SiH2]C)[CH2:2]/C=N\[CH3:3]
product: C(N=[CH2:3])=[CH2:2].CC[CH2:1]C[SiH2]C
bonds: broken C1–C2, C3–H4; formed C1–H4
barrier: 77.9 ± 2.1 kcal/mol
reaction energy: 21.2 ± 0.7 kcal/mol

reactant: CC[CH:1]([CH2:2]/C=N\C)[CH2:3][SiH2]C
product: CC/[CH:1]=[CH:2]\C=N/C.C[SiH2][CH3:3]
bonds: broken C1–C3, C2–H4; formed C3–H4
barrier: 104.3 ± 0.7 kcal/mol
reaction energy: 17.4 ± 0.7 kcal/mol

---

reactant: C/N=C(/C=C(\C)N)C([NH2:1])=[O:2]
product: C/N=C(/C=C(\C)N)C(=[NH:1])[OH:2]
bonds: broken N1–H3; formed O2–H3
barrier: 45.5 ± 0.7 kcal/mol
reaction energy: 11.2 ± 0.7 kcal/mol

reactant: C/N=C(C(N)=O)/[CH:1]=C(\C)[NH2:2]
product: C/N=C(\C(N)=O)[CH2:1]C(C)=[NH:2]
bonds: broken N2–H3; formed C1–H3
barrier: 58.6 ± 0.7 kcal/mol
reaction energy: -0.8 ± 0.7 kcal/mol

reactant: C/N=C(C(=O)[NH2:3])/[CH:1]=[C:2](\C)N
product: C/N=C1\C(=O)[NH:3][C@H:1]1[C@@H:2](C)N
bonds: broken N3–H4; formed C1–N3, C2–H4
barrier: 79.4 ± 0.7 kcal/mol
reaction energy: 11.4 ± 0.7 kcal/mol

reactant: C/N=[C:1](/C=C(\C)N)[C:2](=O)[NH2:3]
product: C/N=[CH:1]/C=C(\C)N.O=[C:2]=[NH:3]
bonds: broken C1–C2, N3–H4; formed C1–H4
barrier: 81.4 ± 0.7 kcal/mol
reaction energy: 11.3 ± 0.7 kcal/mol

reactant: C/[C:2](N)=C\C(=N\[CH3:1])C(N)=O
product: C[CH:2](N)/C=C(/N=[CH2:1])C(N)=O
bonds: broken C1–H3; formed C2–H3
barrier: 92.9 ± 0.7 kcal/mol
reaction energy: 3.9 ± 0.7 kcal/mol

---

reactant: N[C:4]#C[O:3][CH:2](CO)[CH3:1]
product: N[CH:4]=C=[O:3].OC[CH:2]=[CH2:1]
bonds: broken C1–H5, C2–O3; formed C4–H5
barrier: 32.8 ± 0.6 kcal/mol
reaction energy: -6.3 ± 0.6 kcal/mol

reactant: C[CH:1]([CH2:2]O)[O:3]C#[C:4]N
product: C/[CH:1]=[CH:2]\O.N[CH:4]=C=[O:3]
bonds: broken C1–O3, C2–H5; formed C4–H5
barrier: 35.6 ± 0.6 kcal/mol
reaction energy: -12.1 ± 0.6 kcal/mol

reactant: CC(C[OH:1])O[C:2]#[C:3]N
product: CC1C[O:1]/[C:2](=[CH:3]/N)O1
bonds: broken O1–H4; formed O1–C2, C3–H4
barrier: 52.0 ± 0.6 kcal/mol
reaction energy: -38.8 ± 0.6 kcal/mol

reactant: CC(C[OH:1])OC#[C:2]N
product: C[C@@H]1C[O:1][C@H:2](N)[C]O1
bonds: broken O1–H3; formed O1–C2, C2–H3
barrier: 54.7 ± 0.6 kcal/mol
reaction energy: 8.0 ± 0.6 kcal/mol

reactant: CC(C[OH:1])OC#[C:2]N
product: C[C@@H]1C[O:1][C@@H:2](N)[C]O1
bonds: broken O1–H3; formed O1–C2, C2–H3
barrier: 54.9 ± 0.6 kcal/mol
reaction energy: 9.5 ± 0.6 kcal/mol

reactant: CC(CO)OC#[C:1][NH2:2]
product: CC(CO)O[C][CH:1]=[NH:2]
bonds: broken N2–H3; formed C1–H3
barrier: 75.1 ± 0.6 kcal/mol
reaction energy: 17.7 ± 0.6 kcal/mol

---

reactant: CN(S)[C:3]#C[NH2:4].O=C=NS[CH:2]=[NH:1]
product: CN(S)[C:3](=C=[NH:4])[CH:2](SN=C=O)[NH2:1]
bonds: broken N4–H5; formed N1–H5, C2–C3
barrier: 19.2 ± 0.8 kcal/mol
reaction energy: -30.5 ± 0.8 kcal/mol

reactant: CN(S)C#C[NH2:3].N=C[S:1]N=[C:2]=O
product: CN(S)C#C[NH:3][S+:1](C=N)/N=[CH:2]/[O-]
bonds: broken N3–H4; formed S1–N3, C2–H4
barrier: 52.7 ± 2.2 kcal/mol
reaction energy: 25.6 ± 0.9 kcal/mol